Lowest calculated barriers found (gas phase, no zero-point energy; reactants and products apart; closed-shell steps only; from a machine-learned potential)

product, reaction energy, barrier (kJ/mol)

Reactions of CC1(Cl)CC=C(N)N=C1NO
CC1=C(NO)N=C(N)C(Cl)C1	9 ± 3	161 ± 9  ([1,5] shift of a group)
C=C1CCC(N)=N/C1=N\O.Cl	15 ± 3	211 ± 3  (loss of hydrogen chloride)
CC1(Cl)CC=C([NH-])N/C1=[NH+]\O	165 ± 3	237 ± 3  ([1,3] hydrogen shift)
CC1CC(Cl)=C(NO)N=C1N	7 ± 3	284 ± 3  ([1,5] shift of a group)
C[C@@]1(Cl)[C@H]2CC(N)=N[C@]21NO	63 ± 3	289 ± 3
NC1=N[C@@H](NO)[C@]2(Cl)C[C@H]1C2	43 ± 3	364 ± 9


Reactions of C=C1C[C@@H](S)[C@H]1C#COCBr
C=C(C=C=COCBr)CC=S	-66 ± 3	111 ± 3
C=C(C)C(C#COCBr)C=S	-20 ± 3	163 ± 3
C=C1C[C@H]2S[C@H]([C]OCBr)[C@@H]12	84 ± 3	192 ± 9
C#CCC(S)C=C=COCBr	9 ± 3	225 ± 3


Reactions of FC[SiH]1CN(S)O1
C=[N+]([S-])[SiH](O)CF	-269 ± 2	69 ± 2
O=NC[SiH](S)CF	-33 ± 2	176 ± 2
C[Si]1(F)CN(S)O1	-288 ± 2	177 ± 3


Reactions of CC(=N)OC(C)C
C=CC.CC(N)=O	31 ± 2	203 ± 2  (loss of propene)
CC(=O)NC(C)C	-61 ± 2	233 ± 2  ([1,3] shift of a group)
CC#N.CC(C)O	47 ± 2	278 ± 2
C=CC.CC(=N)O	75 ± 2	279 ± 2  (loss of propene)
C=C=N.CC(C)O	164 ± 2	337 ± 2
C=C(N)OC(C)C	54 ± 2	369 ± 2  ([1,3] hydrogen shift)
CC(C)=O.C[C]N	219 ± 2	380 ± 2  (loss of acetone)
C.CC(C)OC#N	99 ± 2	444 ± 2  (loss of methane)


Reactions of CC(=O)N[C@@H]1N[C@@H]1c1ccco1
C/C(O)=N\[C@@H]1N[C@@H]1c1ccco1	54 ± 4	194 ± 4  ([1,3] hydrogen shift)
C/C([O-])=N/[C@@H]1[NH2+][C@@H]1c1ccco1	143 ± 4	206 ± 4  ([1,3] hydrogen shift)
CC(=O)/N=C/C(N)c1ccco1	-15 ± 4	230 ± 9
CC(=O)NCC(=N)c1ccco1	-87 ± 4	245 ± 9


Reactions of CS/C(C)=C/F.F/C=C1/NS1
CS[C@@H](C)[C@H](F)[C@@H](F)C1=NS1	-137 ± 3	109 ± 3  (addition)
CS[C@@](C)(CF)[C@H](F)C1=NS1	-134 ± 3	130 ± 3  (addition)


Reactions of CO[C@@H](C)[C@@H](C)CN
C=CC(C)CN.CO	75 ± 2	287 ± 2  (loss of methanol)
CNC[C@H](C)[C@H](C)O	-27 ± 2	348 ± 2
C[C@@H]([C@H](C)N)[C@H](C)O	-44 ± 2	467 ± 9
COC(C)C(C)(C)N	-20 ± 2	474 ± 2


Reactions of CC#CC#CNC(C)S
CC#C[C@@H]1[C]N[C@H](C)S1	4 ± 3	134 ± 3
CC#CC#C/N=C/C.S	62 ± 3	211 ± 3  (loss of hydrogen sulfide)
C=CS.CC#CC=C=N	56 ± 3	212 ± 3
CC#CC1=CN1C(C)S	153 ± 3	305 ± 3
C=CC#C[C]NC(C)S	69 ± 3	315 ± 3  ([1,2] hydrogen shift)
C.CC#CC#CNC=S	35 ± 3	358 ± 9  (loss of methane)


Reactions of COC(=O)[C@@H]1N[C@H]1Cc1ccccc1
COC(=O)CC(=N)Cc1ccccc1	-62 ± 4	271 ± 9
CO/C([O-])=C1\[NH2+]C1Cc1ccccc1	184 ± 4	276 ± 4  ([1,2] hydrogen shift)
COC(=O)[C@H]1[C@@H]2CC3=CC=CC[C@H]3N21	109 ± 4	373 ± 5
COC(=O)C1C=N1.Cc1ccccc1	145 ± 4	448 ± 4


Reactions of CO[C@@H]1N[C@@H]1N
CO/C=[NH+]/[CH-]N	118 ± 2	199 ± 9  (ring opening)
COC(N)C=N	-62 ± 2	204 ± 9
CO.[CH]NC=N	174 ± 2	275 ± 2  (loss of methanol)


Reactions of N#C[C@@H]1N[C@H]1CCO
N#C[CH-]/[NH+]=C/CCO	46 ± 2	174 ± 2  (ring opening)
N#C/C=N/CCCO	-32 ± 2	296 ± 2


Reactions of CO[C@@H]1N[C@@H]1C1CC1
COCC(=N)C1CC1	-76 ± 2	257 ± 9
CNC(C=O)C1CC1	-93 ± 2	303 ± 2
COC(N)C=C1CC1	-7 ± 2	328 ± 2